C=NCBr with 4 partners: lowest calculated barriers found (electronic energies, gas phase; reactants and products apart)

dimethylborane: C=NC.CB(C)Br, barrier 62 ± 2 kJ/mol, ΔE -137 ± 2 kJ/mol
formonitrile oxide: BrCN1C=NOC1, barrier 63 ± 2 kJ/mol, ΔE -173 ± 2 kJ/mol
2-methoxybutadiene: COC1=CCCN(CBr)C1, barrier 119 ± 3 kJ/mol, ΔE -153 ± 3 kJ/mol
water: OCNCBr, barrier 205 ± 1 kJ/mol, ΔE -57 ± 1 kJ/mol